Easiest reactions found, calculated (gas phase, electronic energies; reactants and products apart; closed-shell steps only; from a machine-learned potential)

reaction, barrier, reaction energy (kcal/mol)
B.Nc1ccccc1 -> Bc1cccc(N)c1.[H][H] | 13 ± 1 | -3 ± 1
B.Nc1ccccc1 -> B[C@@H]1C=C[C@@H](N)C=C1 | 29 ± 1 | 6 ± 1
B.Nc1ccccc1 -> BC1C=CCC=C1N | 33 ± 1 | 0 ± 1
B.Nc1ccccc1 -> BC1C=CCC(N)=C1 | 40 ± 1 | 1 ± 1
C/C=C(\N)S/C(Br)=C(/O)CN -> CC=C=N.NCC(O)C(=S)Br | 56 ± 1 | 33 ± 1
C/C=C(\N)S/C(Br)=C(/O)CN -> C/C=C(\[NH-])[SH+]/C(Br)=C(/O)CN | 72 ± 1 | 63 ± 1
CS.[SiH3]c1ccccc1 -> CS[SiH2]c1ccccc1.[H][H] | 44 ± 1 | -12 ± 1
CS.[SiH3]c1ccccc1 -> CSC1([SiH3])C=CCC=C1 | 48 ± 1 | 10 ± 1
CS.[SiH3]c1ccccc1 -> CS[C@@H]1C=C[C@@H]([SiH3])C=C1 | 49 ± 1 | 10 ± 1
CS.[SiH3]c1ccccc1 -> CSC1C=C([SiH3])C=CC1 | 57 ± 1 | 10 ± 1
CS.[SiH3]c1ccccc1 -> CSC1CC=CC=C1[SiH3] | 58 ± 2 | 9 ± 1
CS.[SiH3]c1ccccc1 -> [SiH3]C1=CCC=CC1CS | 72 ± 1 | 10 ± 1
CS.[SiH3]c1ccccc1 -> [SiH3]C1=CC(CS)C=CC1 | 72 ± 1 | 10 ± 1
CC(=O)OCC(=O)/N=C/[Si](C)(C)C -> CC(=O)O/C=C(O)/N=C/[Si](C)(C)C | 76 ± 1 | 12 ± 1
CC(=O)OCC(=O)/N=C/[Si](C)(C)C -> COCC(=O)/N=C/[Si](C)(C)C.[C-]#[O+] | 111 ± 1 | 30 ± 1
CSCC(=O)/N=C/c1ccco1 -> C=C(O)/N=C/c1ccco1.C=S | 49 ± 1 | 39 ± 1
CSCC(=O)/N=C/c1ccco1 -> CSC1O/C1=N/Cc1ccco1 | 67 ± 1 | 39 ± 1
CSCC(=O)/N=C/c1ccco1 -> CSCC(=O)N=C=C1C=CCO1 | 94 ± 1 | 35 ± 1
CBC.Fc1ccccc1 -> CB(C)C1C=CC(F)=CC1 | 23 ± 1 | 3 ± 1
CBC.Fc1ccccc1 -> CB(C)[C@H]1C=CC=C[C@@H]1F | 24 ± 1 | 0 ± 1
CBC.Fc1ccccc1 -> CB(C)c1ccccc1F.[H][H] | 28 ± 1 | -1 ± 1
CBC.Fc1ccccc1 -> CB(C)C1(F)C=CCC=C1 | 45 ± 1 | 2 ± 1
CBC.Fc1ccccc1 -> CB(C)C1C=CCC(F)=C1 | 46 ± 1 | 0 ± 1
CBC.Fc1ccccc1 -> CB[C@H]1C=CC=C[C@]1(C)F | 48 ± 1 | 6 ± 1
Cl/C=C1/C[SiH2]1.O=C1[C@H]2C[C@@]12Cl -> Cl/C=C1/C[Si@H]1O[C@@H]1[C@H]2C[C@]21Cl | 22 ± 1 | -41 ± 1
Cl/C=C1/C[SiH2]1.O=C1[C@H]2C[C@@]12Cl -> O[C@]1([C@@H](Cl)C2=C[SiH2]2)[C@H]2C[C@]21Cl | 35 ± 1 | -16 ± 1
Cl/C=C1/C[SiH2]1.O=C1[C@H]2C[C@@]12Cl -> Cl[C@H](OC1=C2C[C@]21Cl)[C@H]1C[SiH2]1 | 43 ± 1 | 7 ± 1
O=C(CCc1ccccc1)/N=C/Br -> N#CBr.O=CCCc1ccccc1 | 77 ± 1 | 24 ± 1
O=C(CCc1ccccc1)/N=C/Br -> Br[C@H]1N=C2CC[C@@]13C=CC=C[C@H]3O2 | 80 ± 1 | 67 ± 1